Calculated reactions, lowest barriers found (gas phase, no zero-point energy; products apart, ions in contact; machine-learned potential)

C1SN[C@H]2O[C@@H]12
* O=C1CNSC1, Ea = 32.9 ± 0.4 kcal/mol; ΔE = -20.2 ± 0.4 kcal/mol
* OC1C=NSC1, Ea = 52.4 ± 0.4 kcal/mol; ΔE = -21.6 ± 0.4 kcal/mol
* OC1=CNSC1, Ea = 54.1 ± 0.5 kcal/mol; ΔE = -11.0 ± 0.4 kcal/mol
* O=C1CCSN1, Ea = 59.5 ± 2.1 kcal/mol; ΔE = -38.2 ± 0.4 kcal/mol
* OC1C=CSN1, Ea = 61.4 ± 0.4 kcal/mol; ΔE = -15.9 ± 0.4 kcal/mol
C/C=N/CC1=CCC1
* C=CC(=C)C/N=C/C, Ea = 36.1 ± 0.6 kcal/mol; ΔE = -9.9 ± 0.6 kcal/mol  (ring opening)
* C[C@H]1N=C[C@H]2CC[C@H]21, Ea = 64.1 ± 0.6 kcal/mol; ΔE = -22.8 ± 0.6 kcal/mol
* CCN1CC12C=CC2, Ea = 66.7 ± 0.6 kcal/mol; ΔE = 18.8 ± 0.6 kcal/mol
* C=CNCC1=CCC1, Ea = 68.2 ± 0.6 kcal/mol; ΔE = 4.3 ± 0.6 kcal/mol  ([1,3] hydrogen shift)
* C[C@H]1NCC2=CC[C@H]21, Ea = 72.7 ± 0.6 kcal/mol; ΔE = 3.0 ± 0.6 kcal/mol
CN1CSC1(Cl)CCl
* CN1CS/C1=C\Cl.Cl, Ea = 21.4 ± 0.6 kcal/mol; ΔE = 16.9 ± 0.6 kcal/mol  (loss of hydrogen chloride)
* C/[N+](C[S-])=C(\Cl)CCl, Ea = 37.1 ± 0.6 kcal/mol; ΔE = 24.5 ± 0.6 kcal/mol  (ring opening)
* C[NH+]1CS/C1=C\Cl.[Cl-], Ea = 68.0 ± 0.6 kcal/mol; ΔE = 38.7 ± 0.6 kcal/mol  (loss of chloride)